Calculated start, saddle point and product (gas phase, electronic energies; ±2 kJ/mol)

C=NC(=C)C1CC1 → C1CC(C2CC2)=N1 (ring closure (ring of 4))

Start (Å)
C 1.522 -1.813 1.466
N 0.366 -1.307 1.326
C 0.252 -0.123 0.562
C 0.971 0.969 0.848
C -0.790 -0.214 -0.490
C -0.629 0.544 -1.784
C -1.667 0.974 -0.797
H 1.635 -2.699 2.081
H 2.410 -1.389 0.992
H 1.668 0.967 1.673
H 0.835 1.892 0.304
H -1.255 -1.186 -0.553
H 0.260 1.148 -1.882
H -0.958 0.056 -2.689
H -1.478 1.867 -0.221
H -2.704 0.783 -1.029

Saddle point (Å), 148 kJ/mol above the start
C 1.707 -1.356 1.415
N 0.394 -1.558 1.102
C 0.121 -0.433 0.459
C 1.022 0.581 0.904
C -0.940 -0.315 -0.550
C -0.683 0.550 -1.767
C -1.662 0.996 -0.730
H 2.098 -1.723 2.360
H 2.425 -1.248 0.614
H 1.041 0.745 1.971
H 1.288 1.450 0.307
H -1.498 -1.225 -0.709
H 0.267 1.059 -1.820
H -1.061 0.189 -2.709
H -1.365 1.800 -0.073
H -2.714 0.956 -0.970

Product (Å), -6 kJ/mol from the start
C 1.752 -1.027 1.384
N 0.582 -1.717 0.766
C 0.186 -0.604 0.243
C 1.276 0.305 0.750
C -0.992 -0.374 -0.591
C -0.906 0.654 -1.693
C -1.712 0.948 -0.471
H 1.734 -1.066 2.471
H 2.704 -1.409 1.018
H 0.968 1.084 1.445
H 1.931 0.732 -0.007
H -1.588 -1.256 -0.774
H 0.033 1.172 -1.813
H -1.428 0.433 -2.611
H -1.314 1.662 0.234
H -2.788 0.930 -0.547

Changing bonds at start, saddle and product (Å; atoms numbered as listed): C1–C4 2.90, 2.12, 1.55


BCC(CF)OCC → B[C@H](C)O[C@@H](C)CF

Start (Å)
B 1.537 -0.486 1.388
C 0.046 -0.953 1.332
C -0.543 -0.938 -0.082
C -1.949 -1.477 -0.089
F -2.403 -1.636 -1.387
O -0.616 0.384 -0.580
C 0.644 0.952 -0.813
C 0.453 2.336 -1.383
H 1.925 0.294 2.200
H 2.330 -1.004 0.663
H -0.614 -0.401 2.003
H 0.060 -1.998 1.670
H 0.078 -1.546 -0.751
H -2.615 -0.782 0.420
H -1.980 -2.452 0.398
H 1.213 1.034 0.139
H 1.230 0.318 -1.486
H -0.084 2.276 -2.328
H -0.122 2.952 -0.696
H 1.418 2.810 -1.558

Saddle point (Å), 202 kJ/mol above the start
B 1.175 0.232 0.930
C 0.317 -1.351 0.689
C -0.729 -1.044 -0.402
C -2.133 -1.203 0.108
F -3.047 -1.012 -0.909
O -0.569 0.321 -0.832
C 0.778 0.746 -0.748
C 0.850 2.254 -0.782
H 0.368 0.872 1.507
H 2.316 0.169 1.264
H -0.120 -1.435 1.678
H 0.901 -2.242 0.480
H -0.582 -1.698 -1.267
H -2.328 -0.465 0.887
H -2.274 -2.210 0.500
H 1.124 -0.464 -0.071
H 1.354 0.342 -1.594
H 0.494 2.620 -1.745
H 0.232 2.673 0.008
H 1.878 2.582 -0.641

Product (Å), 18 kJ/mol from the start
B 1.628 0.898 0.912
C 0.106 -1.729 0.778
C -0.596 -1.018 -0.370
C -2.055 -1.399 -0.403
F -2.645 -0.953 -1.570
O -0.553 0.387 -0.257
C 0.764 0.924 -0.391
C 0.590 2.412 -0.722
H 1.097 0.896 1.976
H 2.814 0.984 0.836
H -0.333 -1.448 1.733
H 0.033 -2.810 0.657
H -0.139 -1.320 -1.321
H -2.575 -0.939 0.436
H -2.169 -2.482 -0.366
H 1.169 -1.485 0.803
H 1.259 0.442 -1.242
H -0.033 2.503 -1.610
H 0.093 2.932 0.096
H 1.551 2.889 -0.913

Bond lengths, start to saddle to product (Å; atoms in order): B1–C2 1.56, 1.82, 3.04; C7–H16 1.11, 1.43, 2.72; B1–C7 2.78, 1.80, 1.56; C2–H16 2.60, 1.42, 1.09


COC(Cl)(ON)OC(C)C → C=CC.COC(=O)ON.Cl

Start (Å)
C -2.273 1.069 1.616
O -1.396 0.689 0.549
C -0.488 -0.264 0.840
Cl 0.757 0.462 2.102
O -1.100 -1.331 1.442
N -0.226 -2.413 1.755
O 0.203 -0.652 -0.243
C 0.838 0.387 -1.032
C 0.080 0.517 -2.334
C 2.280 -0.024 -1.220
H -2.846 1.904 1.231
H -1.693 1.377 2.483
H -2.928 0.244 1.877
H 0.462 -2.013 2.390
H 0.266 -2.615 0.889
H 0.782 1.316 -0.467
H 0.538 1.286 -2.954
H 0.105 -0.427 -2.876
H -0.957 0.787 -2.147
H 2.811 0.737 -1.790
H 2.767 -0.145 -0.255
H 2.335 -0.965 -1.766

Saddle point (Å), 142 kJ/mol above the start
C -1.959 1.223 1.922
O -1.484 0.749 0.644
C -0.960 -0.457 0.596
Cl 1.609 0.057 1.993
O -1.247 -1.205 1.648
N -0.455 -2.404 1.770
O -0.364 -0.846 -0.396
C 0.806 0.614 -1.478
C 0.302 0.090 -2.761
C 2.099 0.381 -0.971
H -2.270 2.244 1.738
H -1.145 1.182 2.640
H -2.799 0.621 2.255
H 0.454 -2.010 2.042
H -0.330 -2.719 0.810
H 0.236 1.410 -1.015
H 0.665 0.784 -3.527
H 0.710 -0.893 -2.979
H -0.782 0.074 -2.798
H 2.615 1.302 -0.701
H 1.913 0.063 0.171
H 2.705 -0.336 -1.511

Product (Å), 17 kJ/mol from the start
C -2.475 1.021 1.853
O -2.042 0.494 0.590
C -1.556 -0.737 0.549
Cl 1.380 0.008 1.862
O -1.664 -1.361 1.738
N -1.059 -2.663 1.756
O -1.103 -1.229 -0.448
C 1.696 1.127 -1.652
C 0.990 0.277 -2.656
C 2.934 0.905 -1.201
H -2.784 2.038 1.640
H -1.657 1.014 2.566
H -3.311 0.445 2.242
H -0.073 -2.454 1.902
H -1.114 -2.976 0.788
H 1.150 1.986 -1.275
H 0.711 0.873 -3.526
H 1.626 -0.542 -2.987
H 0.076 -0.138 -2.233
H 3.400 1.565 -0.483
H 1.672 0.207 0.621
H 3.515 0.065 -1.557

Changing bonds at start, saddle and product (Å; atoms numbered as listed): C3–Cl4 1.92, 2.97, 3.30; O7–C8 1.45, 2.16, 3.85; C10–H21 1.09, 1.20, 2.32; Cl4–H21 3.16, 1.85, 1.29